[1,2] shift of a group, calculated reaction energy (gas phase, no zero-point energy; closed-shell steps only; from a machine-learned potential, ±0.6 kcal/mol)

(reaction energy; kcal/mol)
N=C(N)C[N+](=O)[O-] | N=C(N)CON=O | 1.6
COC#CC(C)(C)S | CO[C]C(S)=C(C)C | 20.9
C[C+](C)C(F)F | CC(C)(F)[CH+]F | 11.3
CN[C@@]1(F)C(=O)CCC[C@@H]1F | C[NH+]1C(=O)CCCC(F)[C-]1F | 63.8
CBC1C=C(CF)O1 | C[BH-]1C=CC(CF)=[O+]1 | -46.3
FC#CC1(F)CN1 | F[C]/C(F)=C1/CN1 | 30.4